Calculated reactions, lowest barriers found (gas phase, no zero-point energy; closed-shell steps only; ±2 kJ/mol)

From CC(=C=NN)C#CO

| product | barrier (kJ/mol) | reaction energy (kJ/mol) |
|---|---|---|
| CC(=C=[NH+]N)C#C[O-] | 175 | 6 |
| CC1=C=C(O)/C1=N\N | 204 | 66 |
| C/C(C#CO)=C\N=N | 228 | -51 |
| CC1=C(C=O)C/1=N\N | 242 | -39 |
| CC(=C=NN)C=C=O | 244 | -126 |
| CC1=C=C(O)NN=C1 | 360 | -183 |